Calculated barriers (electronic energies, gas phase)

{
  "reactant": "O=C(O)CC(=O)OC1CO1",
  "reactions_kj_mol": [
    {
      "product": "C=C(O)OC1CO1.O=C=O",
      "barrier": 144,
      "error": 2,
      "type": "loss of carbon dioxide"
    },
    {
      "product": "O=CCOC(=O)CC(=O)O",
      "barrier": 207,
      "error": 2
    },
    {
      "product": "CC(=O)OC(=O)CC(=O)O",
      "barrier": 246,
      "error": 9
    },
    {
      "product": "O=C(C=C(O)O)OC1CO1",
      "barrier": 277,
      "error": 2,
      "type": "[1,3] hydrogen shift"
    },
    {
      "product": "O=C(O)/C=C(\\O)OC1CO1",
      "barrier": 279,
      "error": 2,
      "type": "[1,3] hydrogen shift"
    },
    {
      "product": "CC(=O)OC1CO1.O=C=O",
      "barrier": 311,
      "error": 2,
      "type": "loss of carbon dioxide"
    }
  ]
}

{
  "reactant": "O=C(O)CC(=O)OBr",
  "reactions_kj_mol": [
    {
      "product": "C=C(O)OBr.O=C=O",
      "barrier": 144,
      "error": 2,
      "type": "loss of carbon dioxide"
    },
    {
      "product": "O=C(C=C(O)O)OBr",
      "barrier": 279,
      "error": 2,
      "type": "[1,3] hydrogen shift"
    },
    {
      "product": "O=C(O)/C=C(\\O)OBr",
      "barrier": 279,
      "error": 2,
      "type": "[1,3] hydrogen shift"
    },
    {
      "product": "CC(=O)OBr.O=C=O",
      "barrier": 313,
      "error": 2,
      "type": "loss of carbon dioxide"
    }
  ]
}

{
  "reactant": "C#CCOC(=O)CC(=O)O",
  "reactions_kj_mol": [
    {
      "product": "C#CCOC(=C)O.O=C=O",
      "barrier": 142,
      "error": 2,
      "type": "loss of carbon dioxide"
    },
    {
      "product": "C=C=COC(=O)CC(=O)O",
      "barrier": 190,
      "error": 2,
      "type": "[3,3] sigmatropic shift"
    },
    {
      "product": "C#CCO/C(O)=C/C(=O)O",
      "barrier": 275,
      "error": 2,
      "type": "[1,3] hydrogen shift"
    },
    {
      "product": "O=C1CC(O)(O)C=C=CO1",
      "barrier": 283,
      "error": 2
    },
    {
      "product": "C#CCO.O=C=CC(=O)O",
      "barrier": 293,
      "error": 2
    },
    {
      "product": "C#CCOC(=O)C=C=O.O",
      "barrier": 307,
      "error": 2,
      "type": "loss of water"
    },
    {
      "product": "C#CCOC(C)=O.O=C=O",
      "barrier": 310,
      "error": 2,
      "type": "loss of carbon dioxide"
    }
  ]
}

{
  "reactant": "O=C(O)CC(=O)OC(F)F",
  "reactions_kj_mol": [
    {
      "product": "C=C(O)OC(F)F.O=C=O",
      "barrier": 147,
      "error": 3,
      "type": "loss of carbon dioxide"
    },
    {
      "product": "O=C=CC(=O)O.OC(F)F",
      "barrier": 270,
      "error": 3
    },
    {
      "product": "O=C(C=C(O)O)OC(F)F",
      "barrier": 272,
      "error": 3,
      "type": "[1,3] hydrogen shift"
    },
    {
      "product": "O=C(O)/C=C(\\O)OC(F)F",
      "barrier": 286,
      "error": 3,
      "type": "[1,3] hydrogen shift"
    },
    {
      "product": "CC(=O)OC(F)F.O=C=O",
      "barrier": 308,
      "error": 3,
      "type": "loss of carbon dioxide"
    }
  ]
}